Addition: 11 computed examples (gas phase, no zero-point energy; relative to the pair in contact; closed-shell steps only; ±0.6 kcal/mol)

(barrier, reaction energy; kcal/mol)
- FC(F)(F)CN=C=S.[Cl-] → FC(F)(F)C/N=C(/[S-])Cl: 8.1, +7.8
- C=C[O-].S=C=NCC1CCC1 → C=CO/C([S-])=N\CC1CCC1: 8.3, -9.0
- C=C(C)CN=C=S.[F-] → C=C(C)C/N=C(\F)[S-]: 11.2, -6.6
- FCN=C=S.[N-]=[N+]=[N-] → [N-]=[N+]=N/C([S-])=N/CF: 13.8, -12.9
- CC(=O)OCN=C=S.[NH4+] → CC(=O)OC/N=C/S[NH3+]: 70.6, +19.9
- OCCCN=C=S.[F-] → OCCC/N=C(\F)[S-]: 11.6, +0.2
- CN=C=S.[CH2-]C#N → CN([C-]=S)CC#N: 23.5, +9.1
- C[S-].FC(F)(F)OCN=C=S → CS/C([S-])=N\COC(F)(F)F: 1.2, -20.5
- CC(=O)CCN=C=S.[BH4-] → [BH3-]C(C)(O)CCN=C=S: 42.9, -15.2
- CC(=O)[O-].CN=C=S → C/N=C(/[S-])OC(C)=O: 13.9, +9.0
- C[C+](C)C.FC(F)CN=C=S → CC(C)CN(C#[S+])CC(F)F: 18.5, -13.6